Computed reactions and their energies (electronic energies, gas phase; products apart; from a machine-learned potential, ±0.02 eV)

Reactant: CC1=C(SCO)CO1
Product: C=C(SCO)C(C)=O
Reaction energy: -1.13 eV

Reactant: CC1=C(SCO)CO1
Product: C=O.CC1OCC1=S
Reaction energy: 0.76 eV

Reactant: CC1=C(SCO)CO1
Product: C=O.C[C@@]12OC[C@@H]1S2
Reaction energy: 0.88 eV